Computed reactant, transition state and product (electronic energies, gas phase; ±0.6 kcal/mol)

COC(O)(CCl)c1ccco1 → CO.O=C(CCl)c1ccco1 (loss of methanol)

20
reactant, positions in Å
C 0.70 -0.72 -0.30
O 1.92 -0.46 0.34
O 0.74 -0.35 -1.66
C 0.85 1.05 -1.89
C 0.37 -2.21 -0.38
C -0.32 0.05 0.48
C -0.24 0.87 1.56
C -1.58 1.31 1.81
C -2.35 0.73 0.86
O -1.60 -0.05 0.04
Cl 0.36 -2.97 1.22
H 2.59 -0.99 -0.11
H 1.06 1.16 -2.95
H 1.67 1.47 -1.31
H -0.08 1.56 -1.64
H -0.62 -2.33 -0.82
H 1.11 -2.70 -0.99
H 0.66 1.11 2.10
H -1.91 1.97 2.59
H -3.40 0.76 0.65

20
transition state, 42.3 kcal/mol above the reactant
C 0.76 -0.94 -0.01
O 2.02 -0.83 0.33
O 1.12 -0.35 -1.60
C 0.72 0.98 -1.92
C 0.22 -2.30 -0.38
C -0.19 -0.02 0.64
C 0.00 0.95 1.57
C -1.29 1.49 1.84
C -2.16 0.80 1.06
O -1.51 -0.12 0.32
Cl -0.08 -3.22 1.11
H 2.06 -0.43 -0.88
H 1.18 1.25 -2.87
H 1.03 1.68 -1.14
H -0.37 1.01 -2.02
H -0.72 -2.22 -0.92
H 0.96 -2.82 -0.97
H 0.95 1.22 2.00
H -1.54 2.28 2.53
H -3.22 0.85 0.92

20
product, 4.8 kcal/mol relative to the reactant
C 0.89 -1.18 0.48
O 2.09 -1.01 0.58
O 0.92 -0.21 -2.18
C 0.44 1.13 -2.24
C 0.31 -2.42 -0.14
C -0.04 -0.17 0.99
C 0.16 0.97 1.69
C -1.12 1.57 1.87
C -2.00 0.73 1.25
O -1.37 -0.33 0.71
Cl -0.33 -3.46 1.16
H 1.82 -0.18 -1.84
H 1.00 1.73 -2.96
H 0.47 1.61 -1.26
H -0.59 1.07 -2.57
H -0.50 -2.19 -0.81
H 1.10 -2.97 -0.65
H 1.11 1.33 2.04
H -1.36 2.48 2.38
H -3.07 0.76 1.11

Bond lengths, start to saddle to product (Å; atoms in order): C1-O3 1.41, 1.74, 2.84; O2-H12 0.96, 1.28, 2.57; O3-H12 2.50, 1.19, 0.96


CC#CC(O)(CO)OC → C=O.CC=C=C(O)CO (loss of formaldehyde)

19
reactant, positions in Å
C 0.68 0.42 0.56
O 0.49 1.80 0.76
O 1.87 0.22 -0.12
C 1.91 0.80 -1.42
C 0.84 -0.28 1.90
C -0.48 -0.16 -0.16
C -1.45 -0.67 -0.68
C -2.61 -1.26 -1.34
O -0.26 0.01 2.74
H -0.07 1.88 1.54
H 2.90 0.59 -1.81
H 1.76 1.88 -1.36
H 1.16 0.36 -2.07
H 1.73 0.12 2.38
H 0.97 -1.35 1.75
H -2.31 -2.10 -1.96
H -3.32 -1.63 -0.60
H -3.11 -0.53 -1.96
H -1.03 -0.43 2.37

19
transition state, 50.9 kcal/mol above the reactant
C -0.00 0.57 1.01
O -0.23 1.86 1.31
O 1.59 0.60 -0.01
C 1.54 0.42 -1.29
C 0.62 -0.23 2.13
C -0.88 -0.04 0.12
C -0.89 -0.39 -1.09
C -1.70 -1.01 -2.17
O -0.04 0.01 3.36
H 0.15 2.05 2.17
H 2.10 -0.44 -1.69
H 1.52 1.30 -1.93
H 0.30 -0.04 -1.53
H 1.64 0.10 2.26
H 0.62 -1.29 1.87
H -1.12 -1.75 -2.71
H -2.57 -1.50 -1.74
H -2.03 -0.25 -2.88
H -0.94 -0.31 3.29

19
product, 13.4 kcal/mol relative to the reactant
C -0.20 0.38 0.76
O -0.38 1.71 1.04
O 3.05 1.03 0.39
C 2.40 1.33 -0.57
C 0.42 -0.41 1.87
C -0.47 -0.11 -0.43
C -0.69 -0.66 -1.60
C -1.99 -1.27 -2.02
O -0.18 -0.07 3.12
H -0.34 1.78 2.00
H 2.47 0.77 -1.52
H 1.70 2.18 -0.55
H 0.11 -0.67 -2.33
H 1.47 -0.13 1.96
H 0.35 -1.48 1.66
H -1.85 -2.31 -2.31
H -2.72 -1.23 -1.22
H -2.40 -0.75 -2.89
H -1.07 -0.42 3.13

Changing bonds at start, saddle and product (Å; atoms numbered as listed): C1-O3 1.39, 1.89, 3.33; C4-H13 1.09, 1.34, 3.51; C7-H13 3.12, 1.32, 1.09